Computed reactions, easiest found (electronic energies, gas phase; products apart; closed-shell steps only; from a machine-learned potential)

Reactions of C/N=C/[C@](C)(F)[C@@H](C)OC

| product | barrier (kcal/mol) | reaction energy (kcal/mol) |
|---|---|---|
| C/N=C/C(C)=C(/C)OC.F | 60.5 ± 0.7 | 9.5 ± 0.7 |
| CN=C=C(C)C(C)OC.F | 73.8 ± 0.7 | 20.5 ± 0.7 |

Reactions of CC(CC(=O)O)/N=C\N

| product | barrier (kcal/mol) | reaction energy (kcal/mol) |
|---|---|---|
| CC(C=C(O)O)NC=N | 50.8 ± 0.6 | 16.4 ± 0.6 |
| C=C(O)OC(N)/N=C/C | 57.2 ± 0.6 | 36.9 ± 0.6 |
| C/C=N/C=N.CC(=O)O | 61.2 ± 0.7 | 24.3 ± 0.6 |
| C/C(CC(O)O)=N/C=N | 67.9 ± 0.6 | 22.6 ± 0.6 |
| C.N=C/N=C/CC(=O)O | 69.5 ± 0.6 | 24.9 ± 0.6 |
| CC(C=C(O)O)/N=C\N | 78.5 ± 0.6 | 22.2 ± 0.6 |
| CC(C)/N=C\N.O=C=O | 80.3 ± 0.6 | -1.5 ± 0.6 |

Reactions of CN(/C=N/CN)C(O)=C=S

| product | barrier (kcal/mol) | reaction energy (kcal/mol) |
|---|---|---|
| CN(/C=N/CN)C(=O)C=S | 36.6 ± 2.1 | -26.4 ± 0.7 |
| CN/C=N/CN.O=C=C=S | 46.9 ± 0.7 | 29.6 ± 2.1 |
| CN1[C@H](/N=C\N)[C@]1(O)C=S | 69.5 ± 0.7 | -6.1 ± 0.8 |

Reactions of CNC(=O)/C(C)=C\N

| product | barrier (kcal/mol) | reaction energy (kcal/mol) |
|---|---|---|
| C[NH2+]/C([O-])=C(/C)C=N | 28.7 ± 0.6 | 28.0 ± 0.6 |
| C/N=C(O)\C(C)=C/N | 46.8 ± 0.6 | 19.9 ± 0.6 |
| C/N=C(\O)C(C)C=N | 65.6 ± 0.6 | 19.3 ± 0.6 |
| CN/C(O)=C1/CC1N | 77.4 ± 0.6 | 53.4 ± 0.6 |